Calculated relative energies of isomers, kcal/mol (gas phase, electronic energies; best shapes found; machine-learned potential, ±0.6 kcal/mol)

isomer,energy
C=CC(=C)OC(=O)Br,0.0
O=C(Br)OC1=CCC1,7.3
C=C=CCOC(=O)Br,12.8
C=C1CC1OC(=O)Br,20.6